Loss of acetaldehyde: 6 computed examples (gas phase, no zero-point energy; closed-shell steps only; machine-learned potential, ±0.03 eV)

barrier in eV
C/N=C/OC(C)OC | C/N=C/OC.CC=O | 3.60
C/C(N)=C(/C)OC(C)O | CC(=O)C(C)N.CC=O | 1.44
C/N=C/OC(C)OC | CC=O.CN(C)C=O | 3.20
C=CO/C(O)=C/C(=C)N | C=C(N)C=C=O.CC=O | 1.54
C[C@H](O)C[C@](C)(N)C=N | CC(C)(N)C=N.CC=O | 4.03
CCOC(=N)Cc1ccccc1 | CC=O.N=CCc1ccccc1 | 3.82